Isomers by computed energy, kJ/mol (gas phase, no zero-point energy; best shapes found)

| isomer | energy |
|---|---|
| C/C=N/C(OC)N(C)N | 0 |
| C=CNC(OC)N(C)N | 21 ± 3 |
| C/C=N/[C-](OC)N(C)[NH3+] | 270 ± 3 |

---

| isomer | energy |
|---|---|
| C[C@H](O)[C@@H](CC(N)=O)SP | 0 |
| C[C@@H]1O[C@](N)(O)C[C@H]1SP | 35 ± 3 |
| C[C@H](O)[C@@H](CC(=N)O)SP | 55 ± 3 |

---

| isomer | energy |
|---|---|
| C=C1CSC1Br | 0 |
| Br[C@]12CS[C@H]1C2 | 40 ± 2 |
| Br[C@@H]1C[C@]12CS2 | 55 ± 2 |

---

| isomer | energy |
|---|---|
| C/C=C\C(N)COC=O | 0 |
| C/C=C\[C@H]1CO[C@H](O)N1 | 23 ± 3 |
| CC[C@H]1N[C@@H]1COC=O | 35 ± 3 |
| CC1C=C(N)COCO1 | 42 ± 3 |

---

| isomer | energy |
|---|---|
| CO[C@@]1(C)C[C@@H](C)SN=C1C | 0 |
| C/C=C/C(C)(OC)/C(C)=N\S | 99 ± 9 |
| C/C=C/[C@](C)(O)[C@@H](CC)N=S | 121 ± 9 |
| C/C=C/[C@](C)(OC)[C@@H](C)N=S | 166 ± 9 |

---

| isomer | energy |
|---|---|
| CC1(C)COCC1S | 0 |
| CC(=S)C(C)(C)CO | 11 ± 2 |
| C=C(S)C(C)(C)CO | 34 ± 2 |
| CC1(C)COC1(C)S | 52 ± 2 |
| CC1(C)[C@H](O)[C@]1(C)S | 62 ± 2 |

---

| isomer | energy |
|---|---|
| CPN(C)C(=S)CBr | 0 |
| C/N=C(/CBr)SPC | 10 ± 2 |
| CN/C(=C/Br)SPC | 46 ± 2 |

---

| isomer | energy |
|---|---|
| C=C1CN=C1SCNS | 0 |
| C=C=C1NCN(S)CS1 | 10 ± 3 |
| C#C/C(=N\C)SCNS | 45 ± 3 |
| C=C=C(N=C)SCNS | 74 ± 3 |

---

| isomer | energy |
|---|---|
| CC(=S)OC(C)C(C)(C)O | 0 |
| CC(=S)CC(O)C(C)(C)O | 21 ± 3 |
| CC(C)(O)[C@H]1C[C@@](C)(S)O1 | 49 ± 3 |

---

| isomer | energy |
|---|---|
| CCC#C/C(P)=C(\Cl)OC | 0 |
| CCC=C=C(P)C1(Cl)CO1 | 21 ± 3 |
| COC(Cl)C(P)=C=C1CC1 | 81 ± 3 |